Lowest calculated barriers found (gas phase, no zero-point energy; reactants and products apart; ±0.6 kcal/mol)

reaction, barrier, reaction energy (kcal/mol)
C=C1OCCNC1=S>>C=C1OCCN=C1S,35.0,8.2
C=C1OCCNC1=S>>C=CNC(=S)C(C)=O,67.5,-8.6
C=C1OCCNC1=S>>C=COC(=C)C(=N)S,77.0,24.6
C=C1OCCNC1=S>>C#CC(=S)NCCO,81.6,27.7
C=C1OCCNC1=S>>CC1=[O+]CCN=C1[S-],90.4,28.7
C=C1OCCNC1=S>>C=C1OC2CN2C1=S.[H][H],98.2,56.9
C=C1OCCNC1=S>>C=NC(=S)C(=C)OC,119.3,28.1
O=C(Br)P1CN1.O=CC1=CCC1>>Br[C@]1(P2CN2)OC=C2CC[C@@H]2O1,28.9,-0.1
O=C(Br)P1CN1.O=CC1=CCC1>>O=CC1=CC[C@H]1[C@](O)(Br)P1CN1,37.1,-13.3
O=C(Br)P1CN1.O=CC1=CCC1>>O=C=C1CC[C@H]1O[C@H](Br)P1CN1,42.5,4.5